Computed activation energies (gas phase, no zero-point energy; relative to separate molecules; closed-shell steps only; from a machine-learned potential)

**CC(=S)/C(N)=C(/C)CN**
1. C/C(S)=C1/NC1(C)CN; Ea = 54.2 ± 2.1 kcal/mol
2. C=C(C)C(=N)C(C)=S.N; Ea = 59.6 ± 2.1 kcal/mol  (loss of ammonia)
3. CC1=C(N)C(C)(S)NC1; Ea = 69.0 ± 2.1 kcal/mol

---

**C=CCNNC.CN/C=C\CS**
1. C/N=C/C(CS)CCCNNC; Ea = 35.9 ± 0.9 kcal/mol  (addition)

---

**C=CCCCCOCC**
1. C=CC.C=CCOCC; Ea = 60.6 ± 0.4 kcal/mol  (loss of propene)
2. C=C.C=CCCCCO; Ea = 74.0 ± 0.4 kcal/mol  (loss of ethylene)
3. C=CCCCC.CC=O; Ea = 88.1 ± 2.0 kcal/mol  (loss of acetaldehyde)
4. C=CCCCC=O.CC; Ea = 88.3 ± 2.0 kcal/mol  (loss of ethane)
5. CCO[C@H]1CCC[C@@H]1C; Ea = 90.4 ± 0.4 kcal/mol